Computed reactions, easiest found (electronic energies, gas phase; products apart; from a machine-learned potential)

**O=C(O)CCC(=O)OC(=O)CS**
→ O=C(O)CCC(=O)O.O=C=CS: barrier 39.4 ± 0.8 kcal/mol; reaction energy 25.1 ± 0.8 kcal/mol
→ O=C(O)CS.O=C=CCC(=O)O: barrier 42.9 ± 0.8 kcal/mol; reaction energy 27.8 ± 0.8 kcal/mol
→ O=C(CS)OC1(O)CCC(=O)O1: barrier 51.9 ± 0.8 kcal/mol; reaction energy -0.6 ± 0.8 kcal/mol
→ CCC(=O)OC(=O)CS.O=C=O: barrier 78.2 ± 0.8 kcal/mol; reaction energy -4.6 ± 0.8 kcal/mol
→ O=C(O)CCC1OSCC(=O)O1: barrier 89.0 ± 2.2 kcal/mol; reaction energy 19.6 ± 0.8 kcal/mol